Calculated reaction path (gas phase, no zero-point energy; from a machine-learned potential, ±0.03 eV)

CON1SCC1N=C=N → CONSC/C=N\C#N

Start (Å)
C -0.88 0.40 2.28
O 0.12 0.70 1.31
N -0.42 0.48 0.03
S -0.96 1.99 -0.82
C 0.02 1.08 -2.06
C 0.70 0.34 -0.91
N 1.11 -1.01 -1.18
C 0.79 -1.98 -0.51
N 0.41 -3.02 0.00
H -1.23 -0.62 2.15
H -1.72 1.10 2.19
H -0.40 0.53 3.24
H 0.66 1.70 -2.67
H -0.61 0.43 -2.66
H 1.55 0.91 -0.55
H 0.96 -3.39 0.77

Saddle point (Å), 1.58 eV above the start
C -0.62 0.11 2.42
O 0.27 0.60 1.41
N -0.17 0.17 0.17
S -1.26 1.27 -0.73
C -0.00 0.82 -1.98
C 0.92 0.29 -0.87
N 1.64 -0.96 -1.10
C 0.79 -1.84 -0.81
N -0.20 -2.37 -0.35
H -0.66 -0.98 2.39
H -1.61 0.54 2.28
H -0.20 0.45 3.36
H 0.39 1.66 -2.54
H -0.36 0.03 -2.63
H 1.61 1.05 -0.51
H -0.44 -1.20 0.11

Product (Å), -0.15 eV from the start
C -0.30 0.84 2.62
O 0.16 -0.09 1.65
N -0.85 -0.40 0.71
S -1.23 0.89 -0.35
C -0.29 0.29 -1.78
C 1.15 0.17 -1.41
N 1.82 -0.91 -1.34
C 1.22 -2.08 -1.64
N 0.79 -3.13 -1.89
H -1.16 0.44 3.17
H -0.58 1.79 2.16
H 0.53 1.00 3.31
H -0.42 1.06 -2.54
H -0.71 -0.65 -2.13
H 1.67 1.08 -1.15
H -1.68 -0.66 1.22

Bond lengths, start to saddle to product (Å; atoms in order): N3-C6 1.47, 1.51, 2.97; N9-H16 1.01, 1.28, 4.68; N3-H16 4.17, 1.40, 1.02